Easiest reactions found, calculated (gas phase, electronic energies; reactants and products apart; closed-shell steps only; machine-learned potential)

**C=C(C)[C@@H]1O[C@H](F)[C@@H]1C**

| product | reaction energy (kcal/mol) | barrier (kcal/mol) | kind |
|---|---|---|---|
| C=C(C)/C=C\C.O=CF | 1 ± 1 | 52 ± 1 | retro-[2+2] cycloaddition |
| C/C=C\F.C=C(C)C=O | 12 ± 1 | 65 ± 1 | retro-[2+2] cycloaddition |

**CB/C(O)=C(/N)SC(C)=S**

| product | reaction energy (kcal/mol) | barrier (kcal/mol) | kind |
|---|---|---|---|
| CBC(O)=C=N.CC(=S)S | 34 ± 1 | 47 ± 1 |  |
| C=C1S[BH-](C)C(O)C(=[NH2+])S1 | -6 ± 1 | 52 ± 1 |  |
| C=C=S.CBC(O)C(N)=S | 28 ± 1 | 54 ± 1 |  |

**CCc1cnoc1.CNC#N**

| product | reaction energy (kcal/mol) | barrier (kcal/mol) | kind |
|---|---|---|---|
| CCC1=CONC1N=C=NC | 17 ± 1 | 32 ± 1 | addition |
| CCC1(N=C=NC)C=NOC1 | 7 ± 1 | 44 ± 1 | addition |
| CCC1(N(C)C#N)C=NOC1 | 2 ± 1 | 61 ± 2 | addition |

**C#CC#CCCC**

| product | reaction energy (kcal/mol) | barrier (kcal/mol) | kind |
|---|---|---|---|
| C#CC=C=C.C=C | 32 ± 1 | 63 ± 1 | loss of ethylene |
| C=C=C=C1CC1C | 15 ± 1 | 86 ± 1 |  |

**CCNCC(C)(ON)PC**

| product | reaction energy (kcal/mol) | barrier (kcal/mol) | kind |
|---|---|---|---|
| C=C(CNCC)PC.NO | 17 ± 1 | 64 ± 1 |  |

**C[C@@]12C=C[C@@H]1N2.FC1=C(Br)NC1**

| product | reaction energy (kcal/mol) | barrier (kcal/mol) | kind |
|---|---|---|---|
| C[C@]12N[C@H]1C[C@H]2[C@@]1(F)CN=C1Br | -57 ± 1 | 20 ± 1 | addition |

**C[C@@H]1C[C@@H](C)SCP1**

| product | reaction energy (kcal/mol) | barrier (kcal/mol) | kind |
|---|---|---|---|
| C=P[C@H](C)C[C@@H](C)S | 20 ± 1 | 59 ± 1 |  |
| C=[PH]1SC(C)CC1C | 18 ± 1 | 66 ± 2 | [1,2] shift of a group |
| CPC(C)CC(C)=S | 14 ± 1 | 71 ± 2 |  |
| CC1CCCPCS1 | 5 ± 1 | 116 ± 2 |  |

**C=C(C)C#CCC(=O)CN**

| product | reaction energy (kcal/mol) | barrier (kcal/mol) | kind |
|---|---|---|---|
| C=C(C)c1ccc(CN)o1 | -32 ± 1 | 59 ± 1 |  |
| C=C(C)C#C/C=C(/O)CN | 2 ± 1 | 63 ± 1 | [1,3] hydrogen shift |
| CC(C)=C=C=CC(=O)CN | 2 ± 1 | 67 ± 1 | [1,5] hydrogen shift |
| C=C(C)C1=C=CC(CN)O1 | 35 ± 1 | 68 ± 1 |  |

**C=C=N/C(O)=N/C(=C)C**

| product | reaction energy (kcal/mol) | barrier (kcal/mol) | kind |
|---|---|---|---|
| C=C=NC(=O)N=C(C)C | -13 ± 1 | 22 ± 1 | [1,5] hydrogen shift |
| C#C/N=C(/O)NC(=C)C | 2 ± 1 | 39 ± 1 | [1,5] hydrogen shift |
| C=C=NC1(O)CC(C)=N1 | 8 ± 1 | 50 ± 1 | ring closure (ring of 4) |
| C.C=C=NC(=O)N=C=C | 23 ± 1 | 68 ± 1 | loss of methane |

**BCC1CC1=C.N#CC1=CS1**

| product | reaction energy (kcal/mol) | barrier (kcal/mol) | kind |
|---|---|---|---|
| BC[C@@H]1C[C@]12C[C@@H]2C(=S)C#N | -61 ± 1 | 12 ± 1 |  |
| C=C1[S+]=C1/N=[BH-]\CC1CC1=C | -65 ± 1 | 18 ± 1 |  |
| C=C1[S+]=C1/N=[BH-]/CC1CC1=C | -67 ± 1 | 18 ± 1 |  |

**C[C@@]1(O)CC(=S)[C@@H](O)N1**

| product | reaction energy (kcal/mol) | barrier (kcal/mol) | kind |
|---|---|---|---|
| C=C([S-])C(O)/[NH+]=C(\C)O | 22 ± 1 | 35 ± 1 | ring opening |
| C=C(S)C(O)NC(C)=O | -9 ± 1 | 40 ± 1 |  |
| CC(N)(O)CC(=S)C=O | 6 ± 1 | 40 ± 1 |  |
| CC1=CC(=S)C(O)N1.O | 1 ± 1 | 47 ± 1 | loss of water |
| CC1=NC(O)C(=S)C1.O | 10 ± 1 | 52 ± 1 | loss of water |
| CC1(O)CC(=S)C=N1.O | 6 ± 1 | 52 ± 1 | loss of water |
| C[C@@]1(O)C=C(S)[C@@H](O)N1 | 0 ± 1 | 69 ± 1 | [1,3] hydrogen shift |

**C=C(N)/C=N/NC**

| product | reaction energy (kcal/mol) | barrier (kcal/mol) | kind |
|---|---|---|---|
| CNNC1CC1=N | 38 ± 1 | 50 ± 1 |  |
| C=C(N)/[C-]=N/[NH2+]C | 52 ± 1 | 59 ± 1 | [1,3] hydrogen shift |
| C=C(N)C/N=N/C | 5 ± 1 | 68 ± 1 | [1,3] hydrogen shift |